Isomers by computed energy, kJ/mol (gas phase, no zero-point energy; best shapes found; from a machine-learned potential, ±1.8 kJ/mol)

isomer,energy
CO[C@H](C)[C@@H](Cl)/C=C\C=S,0
CO/C(C)=C(/Cl)C/C=C/S,9
CO[C@H](C)[C@]1(Cl)C[C@H]1C=S,29
CO[C@H](C)[C@]1(Cl)C/C1=C/S,77

---

isomer,energy
C=CC(=C)C(=O)CCC,0
C=CC(=C)/C(O)=C/CC,39
C=CC1=C(O)C(CC)C1,51
C=C/C(C)=C(\O)C1CC1,61
CC/C=C(\O)C1=CCC1,74

---

isomer,energy
CC1OC(=S)N(C)C1=O,0
CNC(=S)OC(C)=C=O,196
C/N=C(/S)OC(C)=C=O,257

---

isomer,energy
O=C(P)/C=C\S,0
OC(=P)/C=C/S,5
O/C(P)=C/C=S,16
OC(P)=C=CS,104